Computed reactant, transition state and product (gas phase, no zero-point energy; machine-learned potential, ±0.6 kcal/mol)

C[O-].Cc1ccc(C2CO2)cc1 → CO.Cc1ccc([C-]2CO2)cc1 (hydrogen transfer between molecules)

Reactant (Å):
C 0.20 1.59 -1.27
O 1.37 2.43 -1.45
C 0.80 1.79 -2.59
C 0.42 0.32 -0.54
C 1.68 -0.27 -0.42
C 1.83 -1.46 0.26
C 0.73 -2.09 0.86
C 0.92 -3.38 1.62
C -0.52 -1.49 0.74
C -0.69 -0.29 0.06
H -0.75 2.09 -1.04
H 1.40 0.99 -3.02
H 0.32 2.46 -3.30
H 2.53 0.23 -0.86
H 2.81 -1.91 0.35
H 1.59 -3.24 2.46
H -0.03 -3.75 2.00
H 1.35 -4.16 0.98
H -1.37 -1.96 1.21
H -1.65 0.23 -0.04
C -2.60 2.48 0.77
O -2.66 1.92 -0.47
H -3.30 2.04 1.52
H -2.83 3.57 0.79
H -1.59 2.41 1.26

Transition state (Å), 8.3 kcal/mol above it:
C 0.04 1.50 -1.21
O 1.30 2.16 -1.64
C 0.50 1.52 -2.62
C 0.31 0.23 -0.50
C 1.60 -0.25 -0.24
C 1.79 -1.45 0.44
C 0.71 -2.20 0.91
C 0.93 -3.50 1.64
C -0.57 -1.71 0.66
C -0.77 -0.52 -0.02
H -1.21 2.22 -0.90
H 0.95 0.63 -3.06
H 0.01 2.18 -3.33
H 2.44 0.33 -0.59
H 2.80 -1.80 0.63
H 1.60 -3.37 2.49
H -0.01 -3.89 2.02
H 1.37 -4.26 0.99
H -1.43 -2.27 1.03
H -1.77 -0.13 -0.17
C -2.13 3.03 0.70
O -2.23 2.67 -0.63
H -2.88 2.52 1.33
H -2.27 4.11 0.86
H -1.14 2.77 1.11

Product (Å), at 7.5 kcal/mol:
C -0.02 1.43 -1.34
O 1.24 1.98 -1.95
C 0.24 1.41 -2.79
C 0.24 0.17 -0.63
C 1.51 -0.20 -0.16
C 1.69 -1.36 0.58
C 0.63 -2.21 0.88
C 0.84 -3.48 1.67
C -0.64 -1.84 0.42
C -0.83 -0.68 -0.31
H -1.28 2.43 -0.77
H 0.56 0.49 -3.28
H -0.27 2.12 -3.44
H 2.34 0.45 -0.39
H 2.68 -1.61 0.94
H 1.52 -3.32 2.51
H -0.11 -3.85 2.07
H 1.26 -4.27 1.05
H -1.49 -2.48 0.65
H -1.83 -0.40 -0.63
C -1.65 3.15 1.00
O -2.04 2.99 -0.33
H -2.34 2.65 1.70
H -1.63 4.22 1.28
H -0.65 2.75 1.17

Changing bonds at start, saddle and product (Å; atoms numbered as listed): C1-H11 1.10, 1.48, 1.71; H11-O22 2.00, 1.14, 1.04


C=C1N2CC(=S)C(=O)C12F → C=C1SCC2=NC2(F)C1=O ([3,3] sigmatropic shift)

Reactant (Å):
C -0.95 -0.36 2.13
C -0.95 -0.12 0.84
N -0.88 -0.71 -0.43
C 0.48 -1.16 -0.82
C 1.37 0.06 -0.82
S 2.97 0.12 -1.00
C 0.48 1.28 -0.66
O 0.79 2.43 -0.84
C -0.88 0.76 -0.30
F -1.93 1.45 -0.78
H -0.90 -1.38 2.51
H -1.03 0.45 2.84
H 0.44 -1.58 -1.83
H 0.83 -1.92 -0.14

Transition state (Å), 26.9 kcal/mol above it:
C 0.25 -0.29 1.93
C -0.81 -0.05 1.02
N -1.13 -0.68 -0.11
C 0.26 -1.19 -1.13
C 1.04 -0.04 -0.86
S 1.84 0.04 0.64
C 0.18 1.20 -0.99
O 0.28 2.23 -1.58
C -1.04 0.82 -0.10
F -2.14 1.54 -0.29
H 0.36 -1.32 2.24
H 0.41 0.45 2.70
H -0.27 -1.26 -2.07
H 0.60 -2.13 -0.71

Product (Å), at -6.2 kcal/mol:
C 0.08 -0.35 2.07
C -1.04 0.09 1.24
N -1.96 -0.39 0.52
C 1.28 -1.00 -1.68
C 0.75 -0.25 -0.71
S 1.51 -0.24 0.91
C -0.32 0.76 -1.02
O -0.37 1.38 -2.06
C -1.30 0.90 0.10
F -2.02 2.03 0.16
H -0.06 -1.36 2.44
H 0.30 0.33 2.89
H 0.93 -0.87 -2.69
H 2.05 -1.73 -1.48

Changing bonds at start, saddle and product (Å; atoms numbered as listed): N3-C4 1.48, 1.80, 3.96; C1-S6 5.04, 2.08, 1.84